Loss of hydrogen bromide, calculated barrier and reaction energy (gas phase, electronic energies; products apart; closed-shell steps only)

barrier, reaction energy in kcal/mol
- CC([SiH3])Br → Br.CC=[SiH2]: 67.5 ± 2.0, +39.4 ± 0.3
- COc1ccc(CC(Br)SC)cc1 → Br.COc1ccc(/C=C/SC)cc1: 38.7 ± 0.9, +17.5 ± 0.9
- OC(Br)Cc1ccco1 → Br.O/C=C/c1ccco1: 43.7 ± 0.7, +17.9 ± 0.6
- CC(C)(C)C(Br)C[SiH3] → Br.CC(C)(C)/C=C/[SiH3]: 46.2 ± 0.6, +19.5 ± 0.6
- O=CC(Br)=C=C=S → Br.O=C=C=C=C=S: 53.7 ± 2.1, +31.0 ± 2.1
- CC(C)C(Br)CCl → Br.CC(C)=CCCl: 53.4 ± 0.5, +20.4 ± 0.5
- O=CCC(Br)Br → Br.O=C/C=C\Br: 56.7 ± 0.5, +16.8 ± 0.4
- CC(Br)CC#N → Br.C/C=C\C#N: 56.4 ± 0.4, +18.8 ± 0.5
- C#CC(C)Br → Br.C#CC=C: 53.2 ± 0.4, +18.4 ± 0.4
- ClCCC(Br)c1ccc(Cl)cc1 → Br.ClC/C=C/c1ccc(Cl)cc1: 50.4 ± 0.8, +19.4 ± 0.9
- COCC(Br)CO → Br.CO/C=C\CO: 60.0 ± 0.5, +21.4 ± 0.5
- COCC(Br)COC(C)=O → Br.CO/C=C/COC(C)=O: 59.9 ± 0.7, +16.4 ± 0.7
- COc1ccc(C(Br)CP(C)C)cc1 → Br.COc1ccc(/C=C/P(C)C)cc1: 40.4 ± 1.0, +17.4 ± 1.0
- CC(=O)CC[C@H](Br)[C@H]1CO1 → Br.CC(=O)CC/C=C1/CO1: 64.7 ± 0.7, +29.2 ± 0.7
- C=C(Br)C(=C)PC → Br.C#CC(=C)PC: 61.3 ± 0.5, +32.2 ± 0.6